Calculated reaction energies (gas phase, electronic energies; products apart; closed-shell steps only)

Start: C=C(C)N(C)CON

| product | reaction energy (kJ/mol) |
|---|---|
| CN1CONC1(C)C | -42 ± 2 |
| [CH]N(C)C(=C)C.[NH3+][O-] | 330 ± 2 |


Start: CCN1N=C(/N=C\[BH2-]O/C(C)=[S+]\CN)O1

| product | reaction energy (kJ/mol) |
|---|---|
| CC/N=N/C(=O)/N=C\[BH2-]O/C(C)=[S+]\CN | -192 ± 4 |


Start: C=CC1(F)CN1

| product | reaction energy (kJ/mol) |
|---|---|
| C=C[C-](F)[NH+]=C | 74 ± 2 |
| C=CC1=NC1.F | 67 ± 2 |
| C=C/C(F)=N/C | -84 ± 2 |
| C=C=C(F)CN | 24 ± 2 |
| C=CC1=CN1.F | 202 ± 2 |
| C=N/C(F)=C\C | -61 ± 2 |
| C=C=C1CN1.F | 157 ± 2 |


Start: C=C=C(N)N(O)SCCN

| product | reaction energy (kJ/mol) |
|---|---|
| C=C=C(N)[N-][S+](O)CCN | -65 ± 3 |
| CC1=C(N)N(SCCN)O1 | -51 ± 3 |


Start: C=C(S)C(S)CC

| product | reaction energy (kJ/mol) |
|---|---|
| CC[C@@H]1S[C@@]1(C)S | -14 ± 2 |
| CCC(S)C(C)=S | -17 ± 2 |
| C=C(S)/C=C/C.S | 73 ± 2 |
| C[C@@H]1[C@@H](S)[C@]1(C)S | 27 ± 2 |


Start: C=C(OCNP)C(=S)S

| product | reaction energy (kJ/mol) |
|---|---|
| C=NP.CC(=O)C(=S)S | 34 ± 3 |
| CC1(OCNP)SC1=S | 10 ± 3 |
| C=C1OCNPSC1S | -83 ± 3 |
| C=C(O)C(=S)S.C=NP | 84 ± 3 |